Calculated reactions, lowest barriers found (electronic energies, gas phase; products apart; ±0.6 kcal/mol)

reactant: C=CC(F)NC(=C)C
product: CC(=N)CC/C=C/F
barrier: 40 kcal/mol
reaction energy: -1 kcal/mol

reactant: C=CC(F)NC(=C)C
product: CC(=N)CC/C=C\F
barrier: 40 kcal/mol
reaction energy: -3 kcal/mol

reactant: C=CC(F)NC(=C)C
product: C=C/C=N/C(=C)C.F
barrier: 42 kcal/mol
reaction energy: 10 kcal/mol

reactant: C=CC(F)NC(=C)C
product: C=C=CNC(=C)C.F
barrier: 52 kcal/mol
reaction energy: 30 kcal/mol

reactant: C=CC(F)NC(=C)C
product: C=CC(F)N=C(C)C
barrier: 65 kcal/mol
reaction energy: 0 kcal/mol

reactant: C=CC(F)NC(=C)C
product: CC1=N[C@H](F)[C@H](C)C1
barrier: 75 kcal/mol
reaction energy: -24 kcal/mol

reactant: C=CC(F)NC(=C)C
product: [CH-]=C(C)[NH2+]C(F)C=C
barrier: 79 kcal/mol
reaction energy: 76 kcal/mol

reactant: C=CC(F)NC(=C)C
product: C=CC.C=CC(=N)F
barrier: 85 kcal/mol
reaction energy: 13 kcal/mol